[1,3] hydrogen shift, calculated barrier and reaction energy (gas phase, no zero-point energy; closed-shell steps only; ±0.7 kcal/mol)

barrier, reaction energy in kcal/mol
CN/C(N)=N/OC(C)O | C/N=C(/[NH3+])[N-]OC(C)O | 58.7 | +37.5
O=C(F)CSS | O/C(F)=C\SS | 77.2 | +18.7
COC[C@H]1C[C@H]1/C=C/NC(C)=O | COC[C@H]1C[C@H]1C/C=N/C(C)=O | 74.5 | +7.9
O=C(NC#CBr)C1(Br)CO1 | O/C(=N/C#CBr)C1(Br)CO1 | 46.2 | +9.1
C[C@H](C#N)[C@](N)(S)OC#N | C[C@H](C#N)[C@]([NH3+])([S-])OC#N | 38.5 | +21.0
O=C(O)C[C@H]1C[C@@H]1/C=C/[SiH3] | OC(O)=C[C@H]1C[C@@H]1/C=C/[SiH3] | 73.9 | +25.4